Loss of formic acid: 7 computed examples (gas phase, electronic energies; products apart; closed-shell steps only; from a machine-learned potential)

barrier, reaction energy in kJ/mol
- CC(C)(OC=O)C(N)O → CC(C)=C(N)O.O=CO: 223 ± 3, 61 ± 3
- C[C@]1(OC=O)N=CS[C@H]1O → C=C1N=CSC1O.O=CO: 164 ± 3, 69 ± 3
- Cc1ccc(PCC(=O)O)cc1 → C=Pc1ccc(C)cc1.O=CO: 348 ± 4, 122 ± 4
- O=C(O)CP → C=P.O=CO: 389 ± 1, 128 ± 2
- CC(CCN)C(O)O → CCCCN.O=CO: 364 ± 2, 28 ± 2
- CC(C)(OC=O)C(N)O → C=C(C)C(N)O.O=CO: 205 ± 3, 79 ± 3
- CPCC(=O)O → C=PC.O=CO: 356 ± 2, 129 ± 2